Isomers by computed energy, kcal/mol (electronic energies, gas phase; best shapes found; from a machine-learned potential, ±0.6 kcal/mol)

| isomer | energy |
|---|---|
| OCCc1ncccn1 | 0.0 |
| OC/C=C1\N=CC=CN1 | 24.7 |
| OCC=C1N=CCC=N1 | 29.2 |
| C1=CNC2(CCO2)N=C1 | 30.8 |
| OC1CC12N=CCC=N2 | 39.0 |